Calculated start, saddle point and product (gas phase, no zero-point energy; from a machine-learned potential, ±2 kJ/mol)

BC(C)(O)CN → C[BH2-]C(=[OH+])CN ([1,2] shift of a group)

16
reactant, positions in Å
B 0.144 -0.001 1.837
C 0.156 -0.195 0.293
C 0.958 1.024 -0.207
O 0.817 -1.389 -0.162
C -1.246 -0.217 -0.335
N -1.284 -0.364 -1.782
H -0.537 0.847 2.318
H 0.876 -0.638 2.532
H 1.134 0.900 -1.275
H 0.421 1.956 -0.035
H 1.934 1.089 0.276
H 1.332 -1.743 0.563
H -1.773 0.698 -0.062
H -1.799 -1.053 0.095
H -0.884 0.447 -2.235
H -0.718 -1.159 -2.050

16
transition state, 42 kJ/mol above the reactant
B 0.419 0.120 1.564
C -0.098 -0.591 0.354
C 0.976 1.124 0.175
O 0.562 -1.601 -0.238
C -1.368 -0.284 -0.393
N -1.300 -0.253 -1.845
H -0.316 0.827 2.183
H 1.369 -0.380 2.102
H 1.466 0.687 -0.691
H 0.243 1.863 -0.126
H 1.741 1.595 0.790
H 1.271 -1.871 0.357
H -1.775 0.653 -0.022
H -2.067 -1.071 -0.099
H -0.695 0.497 -2.150
H -0.895 -1.112 -2.189

16
product, 32 kJ/mol relative to the reactant
B 0.513 0.111 1.341
C -0.074 -0.588 0.074
C 1.152 1.505 0.730
O 0.614 -1.496 -0.545
C -1.366 -0.262 -0.597
N -1.616 -0.754 -1.933
H -0.364 0.347 2.138
H 1.386 -0.636 1.763
H 1.894 1.341 -0.056
H 0.395 2.186 0.339
H 1.658 2.018 1.548
H 1.400 -1.650 0.007
H -1.478 0.822 -0.562
H -2.129 -0.640 0.092
H -0.966 -0.347 -2.592
H -1.488 -1.755 -1.978

Bond lengths, start to saddle to product (Å; atoms in order): C2–C3 1.54, 2.03, 2.51; B1–C3 2.43, 1.80, 1.65


COB(C(C)C)C(C)N → C=CC.COBC(C)N (loss of propene)

25
reactant, positions in Å
C -1.334 0.808 -2.013
O -0.431 -0.122 -1.441
B -0.037 -0.124 -0.141
C 1.042 -1.216 0.239
C 2.412 -0.520 0.284
C 1.091 -2.417 -0.700
C -0.617 0.796 1.021
C -0.960 2.259 0.783
N -1.834 0.104 1.537
H -1.504 0.502 -3.042
H -0.919 1.814 -2.004
H -2.289 0.813 -1.487
H 0.829 -1.571 1.255
H 2.416 0.342 0.952
H 3.187 -1.209 0.627
H 2.696 -0.173 -0.711
H 1.854 -3.131 -0.388
H 0.134 -2.939 -0.735
H 1.322 -2.097 -1.716
H 0.098 0.765 1.847
H -1.238 2.728 1.726
H -1.804 2.373 0.105
H -0.114 2.802 0.361
H -2.507 -0.025 0.789
H -1.601 -0.823 1.871

25
transition state, 194 kJ/mol above the reactant
C -0.624 1.052 -2.131
O -0.287 -0.081 -1.367
B 0.312 0.123 -0.093
C 1.095 -1.413 0.328
C 2.075 -0.465 0.027
C 0.721 -2.514 -0.626
C -0.556 0.545 1.211
C -0.983 2.009 1.201
N -1.774 -0.272 1.386
H -0.745 0.743 -3.169
H 0.155 1.819 -2.081
H -1.565 1.499 -1.798
H 0.920 -1.607 1.379
H 1.221 0.994 -0.157
H 2.631 0.030 0.809
H 2.508 -0.429 -0.962
H 1.222 -3.439 -0.336
H -0.353 -2.690 -0.625
H 1.010 -2.264 -1.643
H 0.055 0.395 2.108
H -1.551 2.246 2.100
H -1.621 2.227 0.342
H -0.117 2.669 1.144
H -2.335 -0.185 0.545
H -1.525 -1.253 1.431

25
product, 97 kJ/mol relative to the reactant
C -0.209 0.692 -2.480
O -0.719 0.521 -1.167
B -0.111 1.085 -0.104
C 1.414 -1.779 0.247
C 2.380 -0.893 0.012
C 0.675 -2.529 -0.812
C -0.744 0.881 1.325
C -1.406 2.185 1.777
N -1.726 -0.213 1.456
H -0.055 -0.291 -2.920
H 0.734 1.238 -2.465
H -0.938 1.236 -3.077
H 1.126 -1.975 1.276
H 0.846 1.789 -0.280
H 2.876 -0.371 0.818
H 2.701 -0.670 -0.998
H 0.737 -3.604 -0.648
H -0.382 -2.257 -0.809
H 1.077 -2.308 -1.800
H 0.063 0.669 2.033
H -1.800 2.071 2.785
H -2.239 2.442 1.119
H -0.701 3.016 1.763
H -2.433 -0.102 0.737
H -1.272 -1.093 1.239

Bond lengths, start to saddle to product (Å; atoms in order): B3–C4 1.58, 1.77, 3.26; C5–H14 1.09, 1.70, 3.10; B3–H14 2.73, 1.26, 1.20